Loss of hydrogen bromide, calculated (gas phase, electronic energies; products apart; closed-shell steps only; from a machine-learned potential)

(reaction energy; kJ/mol)
- C=C[C@H](F)[C@](C)(Br)OCC → Br.C=CC(F)C(=C)OCC: 88 ± 3
- CCC(Br)(CPN)OBr → Br.CCC(=O)CP(N)Br: -241 ± 3
- CCC(Br)(CPN)OBr → Br.CC/C(=C/PN)OBr: 80 ± 3
- CC(C)C(O)Br → Br.CC(C)=CO: 85 ± 2
- CC1=C(C)CC(Br)C1 → Br.CC1=C(C)CC=C1: 76 ± 2
- CCC(Br)(COC#N)C(C)C → Br.CC/C(=C\OC#N)C(C)C: 83 ± 3
- CCC(Br)(COC#N)C(C)C → Br.CCC(COC#N)=C(C)C: 79 ± 4
- C/N=N/CC(C)(Br)C=N → Br.C=C(C=N)C/N=N/C: 83 ± 3
- C[C@]1(Br)O[C@@]1(F)CF → Br.C=C1OC1(F)CF: 131 ± 2
- ClC/C=C\Br → Br.ClC1C=C1: 198 ± 2